Loss of methane: 8 computed examples (gas phase, electronic energies; products apart; closed-shell steps only; machine-learned potential)

(barrier, reaction energy; kcal/mol)
C/C(N)=C/C(C)/C=C(/C)F | C.CC(=N)/C=C\C=C(\C)F | 78.9 ± 0.7 | 14.9 ± 0.7
CC(=O)OC(CO)OP(=O)(O)O | C.O=C1OCC(OP(=O)(O)O)O1 | 97.2 ± 0.8 | 9.8 ± 0.8
CC1(C)CNN[Si]1(C)S | C.CC1(C)CNN=[Si]1S | 92.9 ± 0.6 | 52.8 ± 0.6
CC1(C)CNN[Si]1(C)S | C.CC1(C)CNN[Si]1=S | 52.0 ± 0.6 | 15.9 ± 0.6
C[C@H](SCCNN)[Si@@H](C)O | C.CC([SiH]=O)SCCNN | 70.0 ± 0.7 | 45.0 ± 0.7
C=CCC[O+](C)[B-](F)(F)F | C.C=CC/C=[O+]\[B-](F)(F)F | 88.4 ± 0.8 | 3.2 ± 0.7
CO[C@H](N(N)N)[C@@](C)(N)O | C.COC(C(N)=O)N(N)N | 76.2 ± 0.7 | -4.2 ± 0.7
CC(=N)OCC(C)(C)N | C.CC(=N)COC(C)=N | 86.8 ± 2.1 | 15.2 ± 0.6